Calculated reaction energies (gas phase, electronic energies; products apart; ±0.6 kcal/mol)

CC(=C(O)[OH:3])[CH2:1][O:2]CO → CC(C(O)=[O:3])=[CH2:1].OC[OH:2] (fragmentation): broken C1–O2, O3–H4; formed O2–H4; ΔE = -9.8 kcal/mol

ONCC[C@H](O)[C@H]([NH2:1])[SH:2] → ONCC[C@H](O)[C@H]([NH3+:1])[S-:2] ([1,3] hydrogen shift): broken S2–H3; formed N1–H3; ΔE = 15.6 kcal/mol

N[C@H](S)[C@@H](O)C[CH2:1][NH:2][OH:3] → N[C@H](S)[C@@H](O)C[CH:1]=[NH:2].[OH2:3] (loss of water): broken C1–H4, N2–O3; formed O3–H4; ΔE = -24.6 kcal/mol

CC(C)C(C)(C)[NH:1][SH:2] → CC(C)C(C)(C)[NH2+:1][S-:2] ([1,2] hydrogen shift): broken S2–H3; formed N1–H3; ΔE = 8.6 kcal/mol

C[CH:1](C)[C:2](C)(C)[NH:3]S → C[C:2](C)=[N:3]S.C[CH2:1]C (fragmentation): broken C1–C2, N3–H4; formed C1–H4; ΔE = 11.9 kcal/mol

CC(C)[C:1](C)([CH3:2])[NH:3]S → CC(C)/[C:1](C)=[N:3]/S.[CH4:2] (loss of methane): broken C1–C2, N3–H4; formed C2–H4; ΔE = 8.8 kcal/mol

C[CH:1](C)[C:2](C)(NS)[CH3:3] → C[C:2](NS)=[CH2:3].C[CH2:1]C (fragmentation): broken C1–C2, C3–H4; formed C1–H4; ΔE = 21.6 kcal/mol